Lowest calculated barriers found (gas phase, electronic energies; reactants and products apart; closed-shell steps only; from a machine-learned potential)

Reactions of B/C=C(/C)F.C1=NOO1
1. C/C(F)=C/BO.N=C=O; barrier -8 ± 3 kJ/mol, ΔE -717 ± 3 kJ/mol

* * *

Reactions of C=CC(=C)C=S
1. C=CC1=CSC1; barrier 129 ± 2 kJ/mol, ΔE 1 ± 2 kJ/mol
2. S=CC1=CCC1; barrier 173 ± 2 kJ/mol, ΔE 25 ± 2 kJ/mol

* * *

Reactions of CC1=C[C@@H](CP)[C@H](C)C1
1. C=P.C[C@@H]1C[C@@]2(C)C[C@@H]12; barrier 323 ± 3 kJ/mol, ΔE 227 ± 3 kJ/mol
2. C[C@]12C[C@@H](CP)[C@H](C1)C2; barrier 326 ± 9 kJ/mol, ΔE 49 ± 3 kJ/mol